Calculated relative energies of isomers, kJ/mol (gas phase, no zero-point energy; best shapes found; ±3 kJ/mol)

C/C=C1/OCC(Br)(C=N)O1  0
CC(=C=O)N/C=C(/Br)CO  58
CC#COC(Br)(C=N)CO  152
CC#CO[C@]1(Br)CO[C@@H]1N  192
C[C@H]1[C]O[C@](Br)(C=N)CO1  221

COP(=O)(CCCC=O)OC  0
COP(O)(=CCCC=O)OC  155
C=P(OC)(OC)OCCC=O  217
COP1(O)(OC)CC1CC=O  245

COCCCCC#N  0
COC1CCCC1=N  7
COCC1CCC1=N  93
COCCCC=C=N  117

N#CCC(C=O)NN  0
N=C1CC(NN)=CO1  24
N=C1CC1(C=O)NN  148

C[C@H]1OCN[C@H]1S  0
C/C=C(/S)NCO  22
C=N[C@@H](S)[C@@H](C)O  24
C=CC(S)NCO  56
C[C@H]1OC[NH2+][C@H]1[S-]  89
C/C=C/NCOS  97

CC(=O)OC/C(F)=C\C(=O)S  0
CC1(O)OCC(F)=CC(=S)O1  65
CC(=O)OCC(F)=C=C(O)S  129
CC(=O)OC(S)=C=C(F)CO  170
CC(O)(O)OCC(F)=C=C=S  174
CC1(O)OCC(F)=C=C(S)O1  218